Calculated reaction path (gas phase, no zero-point energy; from a machine-learned potential, ±0.6 kcal/mol)

CSC[C@H](P)[C@H](C)N → C/C=C(/P)CSC.N (loss of ammonia)

Start (Å)
C -2.256 1.382 1.037
S -1.490 1.489 -0.589
C 0.255 1.316 -0.124
C 0.675 0.024 0.572
P 2.478 0.072 1.046
C 0.389 -1.287 -0.186
C 0.816 -1.226 -1.651
N -1.011 -1.678 0.002
H -3.314 1.589 0.900
H -2.138 0.386 1.457
H -1.834 2.131 1.706
H 0.802 1.440 -1.060
H 0.513 2.166 0.510
H 0.152 -0.059 1.528
H 2.468 1.349 1.652
H 2.986 0.576 -0.177
H 0.982 -2.062 0.308
H 1.862 -0.934 -1.759
H 0.692 -2.205 -2.115
H 0.199 -0.516 -2.201
H -1.605 -1.082 -0.562
H -1.142 -2.627 -0.327

Saddle point (Å), 59 kcal/mol above the start
C -2.004 1.741 1.047
S -1.373 1.468 -0.617
C 0.404 1.244 -0.203
C 0.761 -0.065 0.453
P 2.315 -0.105 1.356
C 0.522 -1.304 -0.402
C 0.577 -1.219 -1.915
N -0.878 -1.648 0.112
H -3.090 1.733 1.001
H -1.657 0.952 1.714
H -1.668 2.706 1.423
H 0.916 1.410 -1.160
H 0.673 2.079 0.442
H -0.544 -0.919 0.983
H 2.063 0.921 2.294
H 3.188 0.728 0.587
H 1.157 -2.115 -0.045
H 1.581 -0.928 -2.220
H 0.348 -2.177 -2.382
H -0.122 -0.476 -2.297
H -1.585 -1.155 -0.433
H -1.106 -2.630 0.229

Product (Å), +10 kcal/mol from the start
C -1.395 1.296 1.296
S -1.159 1.427 -0.483
C 0.654 1.521 -0.564
C 1.381 0.366 0.077
P 2.287 0.592 1.644
C 1.439 -0.858 -0.474
C 0.826 -1.287 -1.765
N -2.102 -2.126 -0.097
H -2.468 1.235 1.464
H -0.922 0.394 1.683
H -1.004 2.171 1.808
H 0.866 1.570 -1.633
H 0.967 2.466 -0.124
H -2.501 -2.128 0.832
H 1.338 1.393 2.322
H 3.046 1.725 1.263
H 1.984 -1.624 0.068
H 1.584 -1.741 -2.404
H 0.061 -2.040 -1.570
H 0.358 -0.464 -2.301
H -1.949 -1.157 -0.355
H -2.814 -2.486 -0.718

Changing bonds at start, saddle and product (Å; atoms numbered as listed): C4–H14 1.09, 1.65, 4.68; C6–N8 1.47, 1.53, 3.78; N8–H14 2.51, 1.18, 1.01